Calculated barriers (electronic energies, gas phase; ±2 kJ/mol)

C/C=C1/CCC1CN

| product | barrier (kJ/mol) |
|---|---|
| C=N.CCC1=CCC1 | 230 |
| C=C1CC/C1=C/C.N | 287 |
| C/C=C/CC/C=C/N | 300 |
| C[C@@H]1NC[C@H]2CC[C@@H]21 | 435 |